Calculated reaction path (gas phase, electronic energies; ±0.5 kcal/mol)

C=CCCN(C)O → CC1CCN(C)O1

Reactant (Å):
C -2.987 0.075 0.312
C -1.745 0.335 -0.097
C -0.560 0.334 0.818
C 0.463 -0.778 0.538
N 1.421 -0.583 -0.546
C 2.269 0.583 -0.362
O 0.669 -0.336 -1.752
H -3.819 0.072 -0.377
H -3.202 -0.144 1.351
H -1.556 0.541 -1.142
H -0.063 1.306 0.788
H -0.912 0.201 1.844
H -0.065 -1.710 0.339
H 1.075 -0.933 1.429
H 1.712 1.523 -0.355
H 2.994 0.615 -1.170
H 2.799 0.469 0.582
H 0.939 -1.062 -2.318

Transition state (Å), 47.6 kcal/mol above it:
C -2.145 -0.635 -0.588
C -1.430 0.540 -0.278
C -0.590 0.646 0.943
C 0.448 -0.511 0.934
N 1.151 -0.546 -0.331
C 2.213 0.437 -0.451
O 0.212 -0.281 -1.311
H -2.909 -0.581 -1.352
H -2.326 -1.348 0.207
H -1.513 1.404 -0.920
H -0.088 1.612 0.986
H -1.202 0.533 1.839
H -0.094 -1.451 1.046
H 1.161 -0.424 1.751
H 1.845 1.465 -0.351
H 2.670 0.324 -1.429
H 2.959 0.241 0.319
H -0.928 -0.921 -1.133

Product (Å), at -15.2 kcal/mol:
C -2.115 -0.523 -0.917
C -0.817 0.158 -0.554
C -0.592 0.375 0.948
C 0.650 -0.483 1.221
N 1.339 -0.592 -0.061
C 2.079 0.617 -0.400
O 0.248 -0.724 -0.976
H -2.961 0.137 -0.723
H -2.237 -1.433 -0.332
H -0.728 1.103 -1.097
H -0.413 1.425 1.173
H -1.447 0.046 1.535
H 0.365 -1.487 1.528
H 1.320 -0.062 1.967
H 1.482 1.533 -0.342
H 2.463 0.508 -1.409
H 2.917 0.698 0.290
H -2.119 -0.789 -1.972

Changing bonds at start, saddle and product (Å; atoms numbered as listed): O7–H18 0.96, 1.32, 2.57; C1–H18 4.86, 1.36, 1.09; C2–O7 3.00, 2.11, 1.45